Computed activation energies (gas phase, electronic energies; closed-shell steps only; from a machine-learned potential)

reactant: O=C=[C:3](C#[C:4]C#CCF)[O:2][CH3:1]
product: O=C=[C:3]=C=[CH:4]C#CCF.[CH2:1]=[O:2]
bonds: broken C1–H5, O2–C3; formed C4–H5
barrier: 56.0 ± 0.8 kcal/mol

reactant: CCC(Br)([SH:1])[N:2](C)CN
product: CCC(Br)([S-:1])[NH+:2](C)CN
bonds: broken S1–H3; formed N2–H3
barrier: 33.3 ± 0.6 kcal/mol

reactant: CC[C:1](Br)([SH:2])[N:3](CN)[CH3:4]
product: CC/[C:1](Br)=[N:3]\CN.[SH:2][CH3:4]
bonds: broken C1–S2, N3–C4; formed S2–C4
barrier: 92.0 ± 0.6 kcal/mol

reactant: CC1=C(O)S[C@H:1](Cl)[C@H:2]1[F:3]
product: Cc1c(O)s[c:1](Cl)[cH:2]1.[FH:3]
bonds: broken C1–H4, C2–F3; formed F3–H4
barrier: 45.9 ± 0.6 kcal/mol

reactant: CC1=C(O)S[C@H:1]([Cl:2])[C@H:3]1F
product: Cc1c(O)s[cH:1][c:3]1F.[ClH:2]
bonds: broken C1–Cl2, C3–H4; formed Cl2–H4
barrier: 50.0 ± 0.7 kcal/mol

reactant: CC1=C(O)[S:1][C@H:2](Cl)[C@H:3]1[F:4]
product: C/C(C(O)=[S:1])=[CH:3]/[CH:2](Cl)[F:4]
bonds: broken S1–C2, C3–F4; formed C2–F4
barrier: 58.6 ± 0.6 kcal/mol

reactant: F[C@H]1C([CH3:1])=C([OH:2])S[C@@H]1Cl
product: F[C@H]1C(=[CH2:1])C(=[O:2])S[C@@H]1Cl.[H:3][H:4]
bonds: broken C1–H3, O2–H4; formed H3–H4
barrier: 59.7 ± 0.6 kcal/mol

reactant: CC1=[C:1]([OH:2])[S:3][C@H](Cl)[C@H]1F
product: CC([C@H](F)[C@@H](Cl)[SH:3])=[C:1]=[O:2]
bonds: broken C1–S3, O2–H4; formed S3–H4
barrier: 61.1 ± 0.6 kcal/mol

reactant: CC1=C(O)[S:1][C@H:2](Cl)[C@H:3]1F
product: C/C(C(O)=[S:1])=[C:3](\F)[CH2:2]Cl
bonds: broken S1–C2, C3–H4; formed C2–H4
barrier: 83.2 ± 0.7 kcal/mol

reactant: C[C@@H]1O[C@@H:1]2[CH2:2][N:3]2[C@H]1CO
product: C[C@@H]1O[C:1]([CH3:2])=[N:3][C@H]1CO
bonds: broken C1–H4, C2–N3; formed C2–H4
barrier: 52.9 ± 2.1 kcal/mol

reactant: C[C@@H]1O[C@@H:1]2[CH2:2][N:3]2[C@H]1CO
product: C[C@@H]1O[CH2:1][CH:2]=[N:3][C@H]1CO
bonds: broken C1–N3, C2–H4; formed C1–H4
barrier: 54.6 ± 2.1 kcal/mol

reactant: C[C@@H]1O[C@@H]2[CH2:1][N:2]2[C@H:3]1CO
product: C[C@@H]1O[C@H]([CH3:1])[N:2]=[C:3]1CO
bonds: broken C1–N2, C3–H4; formed C1–H4
barrier: 58.5 ± 0.7 kcal/mol

reactant: C[C@@H]1O[C@@H]2CN2[C@H:1]1[CH2:2][OH:3]
product: C[C@@H]1O[C@@H]2CN2[C:1]1=[CH2:2].[OH2:3]
bonds: broken C1–H4, C2–O3; formed O3–H4
barrier: 76.8 ± 0.6 kcal/mol

reactant: C[C@H]1[C@H](CO)N2[C@H:2]([O:1]1)[CH2:3]2
product: C[C@@H]([C@H](CO)N1[CH:2]=[CH:3]1)[OH:1]
bonds: broken O1–C2, C3–H4; formed O1–H4
barrier: 81.7 ± 0.7 kcal/mol

reactant: C[C@@H]1O[C@@H]2C[N:1]2[C@H:2]1[CH2:3]O
product: C[C@H](O[C@@H]1C[NH:1]1)/[CH:2]=[CH:3]/O
bonds: broken N1–C2, C3–H4; formed N1–H4
barrier: 82.3 ± 0.7 kcal/mol